Calculated reactions, lowest barriers found (gas phase, no zero-point energy; relative to the pair in contact; products in contact; closed-shell steps only; ±0.8 kcal/mol)

CC(=O)O/C=C/[N+](=O)[O-].[F-]
→ CC(=O)OC=C=[N+]([O-])[O-].F: barrier 5.3 kcal/mol, ΔE -8.3 kcal/mol

C/C=C\[N+](=O)[O-].CC#[O+]
→ C=C/C=[N+](\O)OC(C)=O: barrier 31.5 kcal/mol, ΔE -9.7 kcal/mol

CC#[O+].N#CC/C=C/[N+](=O)[O-]
→ CC(=O)O[N+]1=CC2CC2=NO1: barrier 58.0 kcal/mol, ΔE +56.7 kcal/mol
→ CO[N+](=O)/C=C/CC#N.[C-]#[O+]: barrier 65.0 kcal/mol, ΔE +11.2 kcal/mol
→ CC(=O)O[N+](O)=C=CCC#N: barrier 72.3 kcal/mol, ΔE +14.6 kcal/mol

O=[N+]([O-])/C=C/c1ccc(C(F)(F)F)cc1.[BH4-]
→ B.[O-][N+]([O-])=CCc1ccc(C(F)(F)F)cc1: barrier 10.1 kcal/mol, ΔE +3.2 kcal/mol

CC(C)(C)/C=C/[N+](=O)[O-].[Br-]
→ CC(C)(C)/C=C/Br.O=N[O-]: barrier 49.4 kcal/mol, ΔE +22.3 kcal/mol

O=[N+]([O-])/C=C/OC(F)(F)F.[Br-]
→ FC(F)(F)O/C=C\Br.O=N[O-]: barrier 41.3 kcal/mol, ΔE +13.4 kcal/mol
→ O=N/C=C/OC(F)(F)F.[O-]Br: barrier 59.6 kcal/mol, ΔE +57.2 kcal/mol
→ [O-]N(O)[C]C(Br)OC(F)(F)F: barrier 62.6 kcal/mol, ΔE +41.1 kcal/mol
→ FC(F)(F)Br.O=[N+]([O-])/C=C/[O-]: barrier 64.0 kcal/mol, ΔE +20.3 kcal/mol
→ O=[N+](Br)/C=C\[O-].[O-]C(F)(F)F: barrier 72.8 kcal/mol, ΔE -3.3 kcal/mol